Calculated start, saddle point and product (gas phase, electronic energies; ±6 kJ/mol)

C#C[C@@]12CCN[C@]1(C)NO2 → C#CC(=O)CCNC(C)=N

20
reactant, positions in Å
C 0.4 3.1 0.3
C 0.3 1.9 -0.1
C 0.2 0.6 -0.6
C 1.5 -0.1 -0.9
C 1.1 -1.6 -0.8
N 0.2 -1.7 0.4
C -0.6 -0.5 0.3
C -1.3 -0.1 1.6
N -1.5 -0.6 -0.9
O -0.8 0.5 -1.6
H 0.5 4.1 0.7
H 2.2 0.2 -0.3
H 1.8 0.1 -2.0
H 2.0 -2.2 -0.6
H 0.6 -2.0 -1.6
H 0.7 -1.6 1.3
H -0.5 0.1 2.3
H -1.9 -0.9 1.9
H -1.8 0.8 1.5
H -2.4 -0.2 -0.6

20
transition state, 183 kJ/mol above the reactant
C 0.5 2.9 0.7
C 0.3 1.9 0.1
C 0.1 0.6 -0.7
C 1.4 -0.1 -1.0
C 1.1 -1.6 -0.8
N 0.3 -1.6 0.4
C -0.7 -0.5 0.2
C -1.3 -0.0 1.5
N -1.7 -1.0 -0.7
O -0.7 0.8 -1.8
H 0.7 3.7 1.3
H 2.2 0.2 -0.4
H 1.7 0.1 -2.1
H 2.0 -2.2 -0.6
H 0.6 -2.0 -1.6
H 0.8 -1.3 1.2
H -0.6 0.3 2.2
H -1.9 -0.8 1.9
H -2.0 0.8 1.3
H -2.4 -0.3 -0.8

20
product, -190 kJ/mol relative to the reactant
C 0.3 2.7 0.5
C 0.5 1.9 -0.5
C 0.8 1.1 -1.6
C 1.7 -0.1 -1.3
C 0.9 -1.4 -0.8
N 0.3 -1.2 0.5
C -1.0 -0.7 0.6
C -1.4 -0.4 2.0
N -1.7 -0.5 -0.5
O 0.4 1.3 -2.7
H 0.1 3.4 1.3
H 2.4 0.2 -0.6
H 2.1 -0.4 -2.3
H 1.6 -2.2 -0.8
H 0.1 -1.6 -1.5
H 0.9 -1.1 1.3
H -0.8 0.4 2.4
H -1.3 -1.3 2.6
H -2.5 -0.1 2.0
H -2.6 -0.2 -0.2

Changing bonds at start, saddle and product (Å; atoms numbered as listed): C3–C7 1.56, 1.67, 3.33; N9–O10 1.48, 2.38, 3.60